Calculated barriers (gas phase, electronic energies; closed-shell steps only; ±0.5 kcal/mol)

reaction, barrier (kcal/mol)
C[C@@H]1C[C@@]12N[C@@H]2N -> C[C@@H]1C[C@]12C=N2.N | 58.6
C[C@@H]1C[C@@]12N[C@@H]2N -> C[C@@H]1C[C@]1(N)C=N | 78.5
C[C@@H]1C[C@@]12N[C@@H]2N -> CC1C=C1C(N)N | 81.3
C[C@@H]1C[C@@]12N[C@@H]2N -> CCCC1=NC1N | 83.6
C[C@@H]1C[C@@]12N[C@@H]2N -> CC1=C(C(N)N)C1 | 84.7
N#CCC#CSOCN -> N#CCC=C=S.NC=O | 30.8
N#CCC#CSOCN -> N#CC=C=C=S.NCO | 50.9
N#CCC#CSOCN -> N#CCC(=C=S)OCN | 51.2
N#CCC#CSOCN -> N#CCC1[C]SOCN1 | 65.7
C1#[PH]CC=C1 -> C=CC=C=P | 9.1
C1#[PH]CC=C1 -> C1=CCP=C1 | 12.3
C1#[PH]CC=C1 -> C1=CCC=[PH]=1 | 41.8
C1#[PH]CC=C1 -> C1=C[C@H]2P[C@@H]12 | 44.2